Isomers by computed energy, kJ/mol (gas phase, no zero-point energy; best shapes found; machine-learned potential)

C#CC(=N)NCSCC < C#C/C(N)=N\CSCC < C=C1C(=N)N1CSCC
0, 1 ± 3, 83 ± 3

C=C(C#N)C#CC < C=C1C#CN=C1C < CC1=NC2=C3CC132
0, 322 ± 2, 394 ± 2

CC(=S)C(N)(F)Cl < C/C(SCl)=C(/N)F < C=C(S)C(N)(F)Cl < C[C@@]1(Cl)S[C@]1(N)F < C[C@@]1(S)N[C@@]1(F)Cl
0, 9 ± 2, 19 ± 2, 26 ± 2, 90 ± 2

C=CC(=C)F < C=C/C=C/F < C=C=CCF < C=C1CC1F < FCC1=CC1
0, 11 ± 2, 73 ± 1, 108 ± 1, 158 ± 1

CC1=C(C#N)P[C@@H](Cl)N[C@@H]1C < C[C@H]1N[C@H](Cl)P2[C@@H](C#N)[C@]12C < C/C(=C(/P)C#N)C(C)/N=C/Cl < C[C@H](C(=P)C#N)[C@@H](C)/N=C/Cl < CC1=C(C#N)[P-][C@@H](Cl)[NH2+][C@@H]1C < CC1=C(C)[C-](C#N)PC(Cl)[NH2+]1
0, 2 ± 3, 77 ± 3, 79 ± 3, 143 ± 3, 164 ± 3

CC1C(=N)N(C)C1=S < CCC(=S)N(C)C#N < C/C=C(\S)N(C)C#N < CCC(=S)N1CC1=N
0, 7 ± 2, 70 ± 2, 143 ± 2